Loss of methanol, calculated barrier and reaction energy (electronic energies, gas phase; products apart; closed-shell steps only)

(barrier, reaction energy; kcal/mol)
CO[C@H](C)C[C@@H](CN)CO | C/C=C\C(CN)CO.CO | 71.3 ± 0.7 | 18.1 ± 0.7
COCCC(O)CCO | C=CC(O)CCO.CO | 73.3 ± 0.4 | 18.2 ± 0.4
COCCO | CC=O.CO | 75.1 ± 0.3 | 4.5 ± 0.2
COCC(C)O | C=C(C)O.CO | 78.8 ± 0.2 | 12.6 ± 0.2
COCCCO | C=COC.CO | 90.9 ± 2.0 | 22.4 ± 0.2
C=CCCC(O)CCO | C=CCCC(=C)O.CO | 92.0 ± 2.0 | 22.5 ± 0.4